Easiest reactions found, calculated (electronic energies, gas phase; products apart; machine-learned potential, ±0.9 kcal/mol)

O=NC(CC(=O)O)c1ccncc1

| product | barrier (kcal/mol) | reaction energy (kcal/mol) | kind |
|---|---|---|---|
| O=C(O)C/C(=[NH+]/[O-])c1ccncc1 | 48.4 | -8.2 | [1,2] hydrogen shift |
| O=C(O)C/C(=N\O)c1ccncc1 | 65.3 | -18.1 | [1,3] hydrogen shift |
| CC(N=O)c1ccncc1.O=C=O | 76.8 | -5.8 | loss of carbon dioxide |
| O=C(O)C/C(=N/O)c1ccncc1 | 90.7 | -15.7 | [1,3] hydrogen shift |